Isomers, calculated energies in kcal/mol (electronic energies, gas phase; best shapes found; from a machine-learned potential)

isomer,energy
CCOCN(Cl)CO,0.0
CCON(CO)CCl,7.1 ± 0.6
CCOCN(O)CCl,9.1 ± 0.6

isomer,energy
C/C=N/C(=N)CCO,0.0
CCN1OCCC1=N,26.0 ± 0.6
CCN1OCC=C1N,34.8 ± 0.6

isomer,energy
CN1[SiH2]OC=N/C1=C\Cl,0.0
C/N=C1/N=CO[SiH2]C1Cl,14.3 ± 0.7
[C-]#[N+]/C(=C\Cl)N(C)[SiH2]O,16.1 ± 0.6
CN1[SiH-]OC=[N+]=C1CCl,19.7 ± 0.7
C=N/C(=C\Cl)N(C)[SiH]=O,24.2 ± 0.6

isomer,energy
CC(=C=C=O)/N=C(/C)C(=O)F,0.0
CC1=C=C(C(=O)F)OC(C)=N1,10.1 ± 0.8
CC1=NC(C)(C(=O)F)OC#C1,48.1 ± 0.8
CC1=N[C@@]2(C)OC3=C1[C@@]3(F)O2,62.0 ± 0.8

isomer,energy
C[C@@H]1O[C@@H](C(C)(C)N(C)S)[SiH2]1,0.0
C=COC([SiH3])C(C)(C)N(C)S,3.4 ± 0.8
C=COC([SiH3])C(C)(C)[NH+](C)[S-],9.1 ± 0.8

isomer,energy
CC(C)S/C=C1\NC1=C=O,0.0
CC(C)SC#C[NH+]=C=C[O-],17.7 ± 0.7
CC(C)SC#CNC#CO,18.4 ± 0.7
CC(C)SC1=C=[NH+][C-]=C1O,32.6 ± 2.1
CC(C)S[C]/C=N\C#CO,34.2 ± 0.7

isomer,energy
CC(C=O)/N=C/O,0.0
C[C@@H]1[C@H](O)N1C=O,13.2 ± 0.5
C/C=[N+](\C=O)[CH-]O,48.5 ± 0.5

isomer,energy
CC=C=C=C(F)Br,0.0
C/C=C(\Br)C#CF,4.2 ± 0.5
C[C@@H]1C2=C(F)[C@]21Br,27.4 ± 0.5

isomer,energy
CC1N=C(C(N)=O)C1=C=S,0.0
C/C=N/C(=C=C=S)C(N)=O,2.8 ± 0.7
CC1N=C(C(=N)O)C1=C=S,12.8 ± 0.7
CC1=NC(C(N)=O)=C1C=S,23.7 ± 0.8

isomer,energy
NC1=C(Br)N=CCC1=O,0.0
C=C1OC=NC(Br)=C1N,12.7 ± 0.6
N=C1C(Br)=N[C@@H]2C[C@H]1O2,31.3 ± 0.6
NC1=C2CC(N=C1Br)O2,77.3 ± 0.6